Isomers, calculated energies in kcal/mol (electronic energies, gas phase; best shapes found; ±0.6 kcal/mol)

isomer,energy
C/C=C(\CN)C(C)=O,0
C=C/C(CN)=C(\C)O,7
CCC1(C(C)=O)CN1,8
CC1=C(CN)C(C)O1,24